Isomers, calculated energies in kJ/mol (electronic energies, gas phase; best shapes found; machine-learned potential, ±3 kJ/mol)

isomer,energy
C#CNC(=C=NC(=C)Br)CF,0
C=C(Br)/N=C1/C=[C-][NH+]=C1CF,9
C=C(Br)N(C#CCF)C=C=N,16

isomer,energy
C=CC(C)(CN)NC,0
CN[C@]1(C)[C@@H](C)[C@@H]1N,14
CN[C@]1(C)CN[C@H]1C,18
CN[C@]1(C)CN[C@@H]1C,26
C=CC(C)([CH-]N)[NH2+]C,260

isomer,energy
CC1=C(O)C[C@H](O)[C@H](C)C1,0
C/C(O)=C(/C)CC(C)C=O,55
CC(=C=O)C[C@@H](C)[C@H](C)O,78

isomer,energy
C/C(O)=N/C=C\O,0
CC(=O)/N=C\CO,2
C/C(O)=N/C1CO1,57

isomer,energy
O[C@@]12CO[C@H]3[C@@H](P1)N3S2,0
O=C1CO[C@H]2[C@@H](P)N2S1,14
O=CCO[C@H]1[C@H]2PSN12,68
[O-]C1=[SH]#[N+]C(C=P)OC1,126
O=C=CO[C@H]1[C@@H](P)N1S,163

isomer,energy
N#CCC(F)=C=NC(=O)CO,0
C=C=NN1[C]C(F)OCC1=O,243
C=C=NN(C#CF)C(=O)CO,283
C#C/N=[N+](\[C-]=C\F)C(=O)CO,363